Calculated reaction path (gas phase, no zero-point energy; from a machine-learned potential, ±0.8 kcal/mol)

N#Cc1ccc(CS(=O)[O-])cc1 → N#Cc1ccc([CH-]S(=O)O)cc1 ([1,3] hydrogen shift)

18
reactant, positions in Å
C -1.61 -0.82 1.07
S -2.40 -2.00 -0.22
O -1.26 -2.92 -0.46
O -3.46 -2.59 0.64
C -0.45 -0.09 0.52
C -0.56 1.24 0.11
C 0.51 1.91 -0.46
C 1.72 1.25 -0.65
C 2.84 1.94 -1.23
N 3.74 2.50 -1.69
C 1.84 -0.10 -0.27
C 0.77 -0.75 0.30
H -1.34 -1.54 1.84
H -2.40 -0.16 1.41
H -1.50 1.76 0.26
H 0.42 2.95 -0.76
H 2.77 -0.62 -0.44
H 0.84 -1.80 0.56

18
transition state, 39.4 kcal/mol above the reactant
C -1.81 -0.71 0.61
S -2.39 -2.30 -0.01
O -1.21 -3.09 -0.43
O -2.79 -2.62 1.50
C -0.57 -0.07 0.19
C -0.49 1.34 0.16
C 0.69 2.00 -0.16
C 1.83 1.27 -0.48
C 3.05 1.94 -0.82
N 4.03 2.49 -1.09
C 1.77 -0.13 -0.47
C 0.60 -0.79 -0.13
H -2.13 -1.59 1.71
H -2.66 -0.02 0.60
H -1.37 1.92 0.40
H 0.72 3.08 -0.17
H 2.65 -0.70 -0.72
H 0.55 -1.86 -0.12

18
product, 22.2 kcal/mol relative to the reactant
C -2.01 -0.60 -0.01
S -2.42 -2.24 0.09
O -1.41 -3.07 -0.61
O -2.15 -2.61 1.73
C -0.73 -0.02 -0.10
C -0.61 1.40 -0.10
C 0.61 2.03 -0.18
C 1.80 1.29 -0.27
C 3.06 1.94 -0.36
N 4.09 2.48 -0.43
C 1.71 -0.11 -0.28
C 0.49 -0.75 -0.20
H -1.30 -2.21 1.96
H -2.88 0.03 0.11
H -1.51 2.00 -0.02
H 0.66 3.12 -0.17
H 2.61 -0.70 -0.36
H 0.44 -1.83 -0.24

Bond lengths, start to saddle to product (Å; atoms in order): C1–H13 1.09, 1.44, 2.64; O4–H13 2.65, 1.24, 0.97